Isomers, calculated energies in kcal/mol (gas phase, no zero-point energy; best shapes found; machine-learned potential)

| isomer | energy |
|---|---|
| CS(=O)(=O)C/C=[NH+]\[B-](F)(F)F | 0.0 |
| C=S1(=O)CC([NH2+][B-](F)(F)F)O1 | 46.8 ± 0.8 |
| C=S(=O)(O)C/C=[NH+]\[B-](F)(F)F | 47.4 ± 0.8 |
| C=S(C)(=O)O/C=[NH+]\[B-](F)(F)F | 48.7 ± 0.8 |

| isomer | energy |
|---|---|
| CC1=C=NCC(C)NS1 | 0.0 |
| CC#CNCC(C)N=S | 30.7 ± 2.1 |
| CC=C=[NH+]C/C(C)=N/[S-] | 45.5 ± 2.1 |

| isomer | energy |
|---|---|
| CC1=C=CCCCC1C | 0.0 |
| CC1=C2CCCCC12C | 7.7 ± 0.4 |
| C=CC[C@@]1(C)C(=C)[C@@H]1C | 12.4 ± 0.4 |

| isomer | energy |
|---|---|
| CC1(C)C=NCCC1 | 0.0 |
| C=C(C)CC/C=N/C | 19.5 ± 0.6 |
| C=C(C)CC/C=N\C | 23.8 ± 0.6 |
| C=NC1CCC1(C)C | 24.1 ± 0.6 |
| C=NCC1CC1(C)C | 29.3 ± 0.6 |

| isomer | energy |
|---|---|
| O[C@]12CC[C@](Br)(COC1)C2 | 0.0 |
| CCC1(CBr)COCC1=O | 7.0 ± 0.7 |
| O=C1CCC(CBr)COC1 | 7.5 ± 0.7 |
| O[C@@]12CC[C@]1(CBr)COC2 | 18.4 ± 0.7 |
| COCC1(CBr)CCC1=O | 27.4 ± 0.7 |

| isomer | energy |
|---|---|
| C/C(C=O)=N/CN(C)C=O | 0.0 |
| CN[C@@H]1N=C(C)[C@H](C=O)O1 | 0.2 ± 0.7 |
| C/N=C/N=C(/C)C(O)C=O | 8.7 ± 0.7 |
| C=NC/N=C(/C)C(O)C=O | 18.1 ± 0.7 |
| CC1=NCN(C)OC1C=O | 36.6 ± 0.7 |
| CC1=NCN(C)O/C1=C/O | 44.3 ± 0.7 |
| CN1C=N[C@@]2(C)OC[C@H]2O1 | 49.5 ± 0.7 |
| CN1C=N[C@]2(C)[C@H](O)[C@@H]2O1 | 57.5 ± 0.7 |
| CC1=NC[NH+](C)O/C1=C\[O-] | 66.0 ± 0.7 |

| isomer | energy |
|---|---|
| N[C@@H]1N=C[C@@H]([Si@@H](F)Cl)[C@H]1O | 0.0 |
| N[C@@H]1N=C[C@](Cl)([SiH2]F)[C@H]1O | 44.6 ± 0.7 |
| NC(C=O)N/C=C(/Cl)[SiH2]F | 54.9 ± 0.7 |
| N=C[C@H](O)[C@](Cl)(C=N)[SiH2]F | 57.7 ± 0.7 |

| isomer | energy |
|---|---|
| C/C=C(\C#C/C(O)=N/C)C=O | 0.0 |
| C/N=C(C)/C(C#CC=O)=C/O | 7.2 ± 0.8 |
| CC1/C(=C/O)C#CC(=O)N1C | 20.5 ± 0.8 |

| isomer | energy |
|---|---|
| CC1=C[C@@](C)(N)[C@@H](C)N1 | 0.0 |
| CC#C[C@@](C)(N)[C@@H](C)N | 27.7 ± 0.6 |
| C[C@@H]1C[C@@H](N)[C@]2(C)[NH2+][C-]12 | 63.7 ± 0.7 |

| isomer | energy |
|---|---|
| C=C1CCS[C@@H]1[C@H](N)F | 0.0 |
| C[C@@]12CCS[C@@H]1[C@@H](F)N2 | 3.9 ± 0.6 |
| C=CC(=C)[C@H](S)[C@H](N)F | 17.9 ± 0.6 |
| C/C(=C\C(N)F)CC=S | 18.9 ± 0.6 |